Lowest calculated barriers found (gas phase, no zero-point energy; products apart; machine-learned potential)

reaction, reaction energy, barrier (kcal/mol)
C=C(OCC)C(C)(C)F>>C=C.CC(=O)C(C)(C)F,7.5 ± 0.6,50.4 ± 0.6
C=C(OCC)C(C)(C)F>>C=C(C)C(=C)OCC.F,14.7 ± 0.6,59.5 ± 0.6
C=C(OCC)C(C)(C)F>>C=C.C=C(O)C(C)(C)F,19.2 ± 0.6,69.2 ± 0.6
C=C(OCC)C(C)(C)F>>C=CC(C)(C)F.CC=O,10.9 ± 0.6,80.0 ± 2.1
C=C(OCC)C(C)(C)F>>C#CC(C)(C)F.CCO,37.4 ± 0.6,80.8 ± 0.6